CS(=O)C1=CC(=O)OC1=O with 11 partners: lowest computed barriers found (gas phase, no zero-point energy; relative to separate molecules; from a machine-learned potential, ±4 kJ/mol)

| partner | products | barrier (kJ/mol) | reaction energy (kJ/mol) |
|---|---|---|---|
| hydrogen fluoride | C[S+](O)C1=C([O-])OC(=O)C1F | 78 | 23 |
| borane | BOC(=O)/C(=C\C=O)S(C)=O | 48 | -146 |
| ozone | CS(=O)C12OOOC1C(=O)OC2=O | 34 | -187 |
| ammonia | CS(=O)/C(=C/C(N)=O)C(=O)O | 86 | -57 |
| formic acid | C[S+](O)C1=C([O-])OC(=O)C1OC=O | 105 | 12 |
| ethanol | CCOC(=O)/C=C(\C(=O)O)S(C)=O | 110 | -68 |
| methyl azide | CN1N=NC2C(=O)OC(=O)C21S(C)=O | 58 | -93 |
| 1,3-butadiene | CS(=O)C12CC=CCC1C(=O)OC2=O | 56 | -187 |
| hydrogen bromide | CS(=O)C1=CC(O)(Br)OC1=O | 87 | -4 |
| hydrogen chloride | CS(=O)C1=CC(O)(Cl)OC1=O | 115 | 2 |
| isoprene | CC1=CCC2C(=O)OC(=O)C2(S(C)=O)C1 | 46 | -200 |